Loss of hydrogen bromide: 6 computed examples (gas phase, electronic energies; products apart; closed-shell steps only; machine-learned potential, ±0.7 kcal/mol)

reaction energy in kcal/mol
C[C@@H]1C=NC[C@H](Br)O1 | Br.CC1C=NC=CO1 | 16.7
CC(=C=O)CCC(O)([SiH3])Br | Br.CC(=C=O)CCC(=O)[SiH3] | 13.7
CCC1(Br)CP1COC | Br.C/C=C1\CP1COC | 26.6
CC(Br)OC(=O)Br | Br.C=COC(=O)Br | 22.5
O=C(O)C(=S)C(=O)C(F)CBr | Br.C=C(F)C(=O)C(=S)C(=O)O | 19.0
CCC1(Br)CP1COC | Br.CCC1=CP1COC | 32.1